[R]c1ccccc1 with phosphaethene ([4+2] cycloaddition): calculated barriers for 5 substituents R (gas phase, no zero-point energy; relative to separate molecules; lowest routes found; ±3 kJ/mol)

R = allyl: C=CCc1ccccc1.C=P → C=CC[C@@]12C=C[C@@H](C=C1)PC2

| R | barrier (kJ/mol) | reaction energy (kJ/mol) |
|---|---|---|
| allyl | 82 | -27 |
| methoxy | 79 | -19 |
| fluoro | 80 | -35 |
| trifluoromethoxy | 82 | -29 |
| H | 81 | -25 |